Loss of ethane, calculated reaction energy and barrier (gas phase, no zero-point energy; products apart; closed-shell steps only; from a machine-learned potential)

(reaction energy, barrier; kcal/mol)
COC/C=[N+](/C)[BH-](C)C → CBN=CCOC.CC: -2.4 ± 0.6, 103.8 ± 0.6
C=C[SiH2]C(C)CC → C=C[SiH2]C=C.CC: +22.1 ± 0.5, 88.3 ± 2.1
CCC(=S)N(C)O → CC.CN([O-])C#[S+]: +55.0 ± 0.5, 77.7 ± 0.5
CCC(CCC(=N)Br)NC → CC.CN/C=C/CC(=N)Br: +15.5 ± 0.7, 109.0 ± 0.7
CCC(F)(CO)NC → C/N=C(\F)CO.CC: +17.9 ± 0.6, 109.6 ± 0.6
CC[C@]1(N)OCC[C@]1(C)O → CC.CC1(O)CCOC1=N: +9.6 ± 0.7, 107.0 ± 0.7
CC[C@H](C)[Si@H](C)O → C=C[SiH](C)O.CC: +21.6 ± 0.5, 87.9 ± 2.1
CCC/C(C)=C\P → C=C(C)C=P.CC: +18.5 ± 0.5, 74.2 ± 0.5
CCC1(N)NOCP1C → CC.CP1CON=C1N: +3.7 ± 0.6, 98.3 ± 0.7
CCC(C)(CS)[SiH2]C → CC.C[SiH2]/C(C)=C/S: +16.6 ± 0.6, 106.7 ± 0.6